Addition, calculated barrier and reaction energy (gas phase, no zero-point energy; relative to separate molecules; closed-shell steps only; machine-learned potential)

(barrier, reaction energy; kcal/mol)
C=CC=C.F/C=C\CCl → C/C=C\CC(Cl)/C=C\F: 45.8 ± 2.1, -23.5 ± 0.6
Cl.O=C(O)C/C=C\CCl → OC(O)(Cl)C/C=C\CCl: 23.2 ± 0.6, 3.9 ± 0.6
CC(=O)O.O=C/C=C/CCl → CC(=O)OC(CCl)CC=O: 30.5 ± 0.7, -13.6 ± 0.7
COC(=O)/C=C/CCl.NN → COC(O)(/C=C/CCl)NN: 38.3 ± 0.7, 1.4 ± 0.7
CC(=O)O.[SiH3]/C=C/CCl → CC(=O)OC(C[SiH3])CCl: 32.2 ± 0.6, -16.5 ± 0.6
Cl.Fc1ccc(/C=C/CCl)cc1 → Fc1ccc(C(Cl)CCCl)cc1: 34.4 ± 0.9, -17.1 ± 0.8
C=CCCl.Oc1ccccc1 → ClCCCOc1ccccc1: 52.1 ± 0.8, -17.1 ± 0.8
C=C(C)/C=C/CCl.O=CO → CC(C)=CC(CCl)C(=O)O: 42.9 ± 0.7, -25.3 ± 0.7
Cl.Fc1ccc(/C=C/CCl)cc1 → F[C@]1(Cl)C=C[C@H](/C=C/CCl)C=C1: 49.2 ± 0.9, 18.8 ± 0.9
CC(=O)C/C=C/CCl.NO → CC(=O)CC(CCCl)NO: 49.9 ± 0.7, -24.6 ± 0.7
C#[N+][O-].FC/C=C/CCl → C=NO/C(=C\CF)CCl: 44.6 ± 0.7, -23.9 ± 0.6
Cl.ClC/C=C/C1CO1 → ClC[C@@H](Cl)C[C@@H]1CO1: 39.6 ± 0.6, -18.1 ± 0.6
C[Si](C)(C)/C=C/CCl.O=CO → C[Si](C)(C)CC(CCl)OC=O: 30.1 ± 0.8, -16.0 ± 0.8
ClC/C=C\c1ccc(Cl)cc1.P → PC1C=C(Cl)C=C/C1=C/CCCl: 36.9 ± 2.2, 3.5 ± 0.8
C=CCCl.O=P(O)(O)O → OP(O)(O)(O)/C=C/CCl: 54.2 ± 0.6, 22.2 ± 0.6
COC1=CNS1.O=C(O)OCBr → COC1(C(O)(O)OCBr)C=NS1: 38.7 ± 0.8, -4.8 ± 0.8
BC.O=[N+]([O-])/C=C/CCl → C[BH2-]O[N+](O)=C=CCCl: 59.5 ± 0.6, 20.5 ± 0.7
CC(=O)O.ClC/C=C\c1ccco1 → CC(=O)OC(CCl)Cc1ccco1: 38.9 ± 0.9, -14.3 ± 0.9
C1=CCC=C1.O=C/C=C\CCl → O/C=C\C(CCl)C1=CCC=C1: 36.8 ± 0.8, -19.7 ± 0.8
CC(=O)O.FC/C=C/CCl → CC(=O)OC(CCl)CCF: 34.0 ± 0.7, -15.6 ± 0.7
C1=CCC=C1.C=CCCl → ClCCCC1C=CC=C1: 30.6 ± 0.6, -24.9 ± 0.6
C=[N+]=[N-].NC/C=C/CCl → C#[N+][N-]C(CN)CCCl: 37.7 ± 0.6, 0.6 ± 0.6
C=CCCl.c1ccoc1 → Cl/C=C/CC1C=COC1: 45.4 ± 0.6, -6.2 ± 0.6
F.F/C=C\CCl → FCC(F)CCl: 53.9 ± 0.4, -13.4 ± 0.4
CC(C)/C=C/CCl.[SiH4] → CC(C)CC([SiH3])CCl: 54.5 ± 0.6, -26.3 ± 0.6